Computed reactions, easiest found (gas phase, electronic energies; products apart, ions in contact; closed-shell steps only)

Start: C=C(CC)C(O)C(=C=O)OP

| product | barrier (kcal/mol) | reaction energy (kcal/mol) | kind |
|---|---|---|---|
| C#CCC.O=C/C(=C\O)OP | 74.5 ± 0.8 | +18.8 ± 0.8 |  |
| C=C(C=O)CC.O=C=COP | 93.6 ± 0.8 | +12.5 ± 0.8 |  |

Start: BrC1=NCNC1

| product | barrier (kcal/mol) | reaction energy (kcal/mol) | kind |
|---|---|---|---|
| Brc1c[nH]cn1.[H][H] | 54.4 ± 0.4 | +9.3 ± 0.4 | loss of hydrogen |
| C=NC(Br)C=N | 66.2 ± 0.4 | +12.5 ± 0.4 |  |
| C=NC/N=C/Br | 77.2 ± 0.5 | +18.8 ± 0.4 |  |
| BrCC1=NCN1 | 96.6 ± 0.6 | +15.8 ± 0.4 |  |

Start: CC[C@@H](C)[C@@H](Cl)C=S

| product | barrier (kcal/mol) | reaction energy (kcal/mol) | kind |
|---|---|---|---|
| C=CCC.S/C=C\Cl | 49.8 ± 0.6 | +25.5 ± 0.6 |  |
| CC/C(C)=C/C=S.Cl | 55.1 ± 0.6 | +10.2 ± 0.6 | loss of hydrogen chloride |
| CCC(C)/C(Cl)=C\S | 61.8 ± 0.6 | +0.5 ± 0.6 | [1,3] hydrogen shift |
| C[C@@H]1CC[C@H](S)[C@@H]1Cl | 65.5 ± 0.6 | -12.4 ± 0.6 |  |
| CCC(C)C=C=S.Cl | 66.7 ± 0.6 | +17.1 ± 0.6 | loss of hydrogen chloride |
| CC[C@H](C=S)[C@@H](C)Cl | 69.9 ± 0.6 | -1.2 ± 0.6 |  |

Start: CC(C)(C)C=C=[SH+]

| product | barrier (kcal/mol) | reaction energy (kcal/mol) | kind |
|---|---|---|---|
| CC(C)(C)CC#[S+] | 40.5 ± 0.5 | -20.6 ± 0.5 | [1,3] hydrogen shift |
| C.CC(C)=C=C=[SH+] | 59.1 ± 0.5 | +12.1 ± 0.5 | loss of methane |

Start: CBC(C)(C)[C@@H]1ON[C@@H]1N

| product | barrier (kcal/mol) | reaction energy (kcal/mol) | kind |
|---|---|---|---|
| CBC(C)(C)C=O.N=CN | 41.6 ± 2.1 | -43.6 ± 0.7 | retro-[2+2] cycloaddition |
| CBC(C)(C)C(C=[NH2+])O[NH-] | 47.5 ± 2.1 | +42.3 ± 2.1 | ring opening |

Start: NN1CCC(=O)N=C1O

| product | barrier (kcal/mol) | reaction energy (kcal/mol) | kind |
|---|---|---|---|
| NN1CCC(=O)NC1=O | 27.9 ± 0.6 | -20.5 ± 0.6 | [1,3] hydrogen shift |
| C=C.N/N=C(\O)N=C=O | 55.9 ± 0.6 | +31.4 ± 0.6 | retro-[4+2] cycloaddition |
| N.O=C1CC=NC(O)=N1 | 76.2 ± 0.6 | -3.6 ± 0.6 | loss of ammonia |

Start: CC(=N)C1=C(P)C=CC1F

| product | barrier (kcal/mol) | reaction energy (kcal/mol) | kind |
|---|---|---|---|
| C/C(N)=C1/C(=P)C=CC1F | 16.2 ± 0.7 | -9.8 ± 0.7 | [1,5] hydrogen shift |
| CC(=N)C1=C(F)CC=C1P | 31.6 ± 0.7 | -3.0 ± 0.7 | [1,5] hydrogen shift |
| CC(=N)C1C(F)=CC=C1P | 35.1 ± 0.7 | +0.1 ± 0.7 | [1,5] hydrogen shift |
| CC(=N)C1(F)C=CC=C1P | 52.9 ± 0.7 | +2.6 ± 0.7 | [1,5] shift of a group |

Start: C#CCC(C)(C)COC

| product | barrier (kcal/mol) | reaction energy (kcal/mol) | kind |
|---|---|---|---|
| C=C(C)COC.C=C=C | 62.7 ± 0.4 | +26.2 ± 0.4 |  |
| C#CCC(C)(C)C.C=O | 89.9 ± 2.0 | +9.3 ± 0.4 | loss of formaldehyde |
| C#CC=C(C)C.COC | 90.5 ± 2.0 | +22.4 ± 0.4 |  |